Loss of methanethiol, calculated reaction energy (gas phase, no zero-point energy; products apart; closed-shell steps only; machine-learned potential)

reaction energy in kJ/mol
- CS/C(O)=C(/C)Cl → CC(Cl)=C=O.CS: 96 ± 2
- CSC(O)/C(O)=C(\C)O → C=C(O)/C(O)=C\O.CS: 103 ± 3
- COC(C)(SC)C(N)=S → C=C(OC)C(N)=S.CS: 86 ± 3
- C/C(N)=C(\C)C(C)CS → C/C=C(/C)C(C)=N.CS: 78 ± 3
- N=C(Cl)CS → CS.N#CCl: 93 ± 1
- CSC(C)(CC=N)CCS → C=C(CC=N)CCS.CS: 96 ± 3